Isomers, calculated energies in kJ/mol (gas phase, electronic energies; best shapes found)

isomer,energy
C=C(C#CCCC)C=O,0
CCC=C=C=C(C)C=O,32 ± 2
CCCC1=C=C(C=O)C1,271 ± 9

isomer,energy
CC(N)(C#N)ON=O,0
CC(N)(C#N)[N+](=O)[O-],6 ± 2
CC(N)=C=NON=O,239 ± 2

isomer,energy
C=COC(=O)C=C(C)C,0
CC(C)(C#CO)CC=O,147 ± 2
C=COC(O)=C=C(C)C,168 ± 2

isomer,energy
C=C1[SiH2]N2C=NC(=O)C1(N)C2,0
C=C([SiH3])C1(N)CN=C=NC1=O,216 ± 3
C=C([SiH3])C1(N)C=N[C]N=C1O,335 ± 3
C=C([SiH2-])C1(N)CNC#[N+]C1=O,342 ± 9
N[C@]12CN=C=N[C@@H]1OCC2=[SiH2],380 ± 3

isomer,energy
C=C1C=C1C(F)=C=C=O,0
O=C=C=C(F)C1=CC=C1,12 ± 3
O=C=C/C(F)=C1/C2=CC21,80 ± 3
O=C=C=C(F)C1=C2CC21,88 ± 3
O=C=CC(F)=C1C2=C1C2,189 ± 3
O=CC1=C(F)[C@]12C1=C[C@@H]12,245 ± 3

isomer,energy
CN1CN=C(N)C1,0
CN1CNC(=N)C1,16 ± 2
CN(CN)CC#N,36 ± 2
CN(C)CNC#N,59 ± 2
CN1C=C(N)NC1,62 ± 2
C[NH+]1CN=C([NH-])C1,151 ± 2